Calculated reaction path (electronic energies, gas phase; from a machine-learned potential, ±3 kJ/mol)

CC(=O)/N=C\[SiH3] → C/C(O)=N/C=[SiH2] ([1,5] hydrogen shift)

13
reactant, positions in Å
C 0.810 0.028 2.227
C 0.578 0.151 0.757
O 1.310 -0.313 -0.090
N -0.588 0.908 0.425
C -1.065 0.672 -0.744
Si -0.414 -0.551 -2.053
H 1.670 -0.603 2.424
H 0.964 1.023 2.641
H -0.084 -0.376 2.699
H -1.938 1.271 -1.003
H -0.180 -1.894 -1.501
H -1.535 -0.641 -3.016
H 0.747 -0.008 -2.771

13
transition state, 178 kJ/mol above the reactant
C 0.800 -0.043 2.188
C 0.409 -0.009 0.747
O 0.870 -0.925 -0.015
N -0.487 0.913 0.361
C -0.980 0.808 -0.869
Si -0.490 -0.343 -2.202
H 1.885 0.005 2.275
H 0.344 0.784 2.721
H 0.479 -0.988 2.623
H -1.942 1.312 -0.976
H -0.018 -1.287 -0.857
H -1.481 -0.310 -3.296
H 0.889 -0.253 -2.707

13
product, +88 kJ/mol relative to the reactant
C 0.983 0.089 2.127
C 0.253 -0.174 0.857
O 0.447 -1.429 0.400
N -0.477 0.709 0.302
C -1.145 0.429 -0.896
Si -0.497 0.224 -2.487
H 2.052 -0.060 1.977
H 0.791 1.105 2.451
H 0.658 -0.614 2.891
H -2.228 0.379 -0.800
H -0.065 -1.514 -0.422
H -1.425 0.127 -3.617
H 0.929 0.394 -2.788

Changing bonds at start, saddle and product (Å; atoms numbered as listed): Si6-H11 1.47, 1.71, 2.73; O3-H11 2.59, 1.28, 0.97


N#Cc1ccc(-c2cccc(N)c2)cc1 → N#Cc1ccc(C2=CC=CC(=N)C2)cc1 (hydrogen shift)

25
reactant, positions in Å
C 0.693 0.521 -1.444
C -0.034 0.696 -0.267
C -0.503 1.966 0.068
C -0.242 3.038 -0.775
C 0.480 2.863 -1.947
C 0.958 1.596 -2.292
C -0.301 -0.460 0.615
C 0.686 -1.419 0.857
C 0.437 -2.508 1.678
C -0.818 -2.654 2.271
C -1.084 -3.784 3.113
N -1.300 -4.699 3.789
C -1.813 -1.702 2.042
C -1.551 -0.616 1.223
N 1.624 1.394 -3.499
H 1.030 -0.469 -1.723
H -1.044 2.118 0.992
H -0.595 4.026 -0.513
H 0.674 3.703 -2.601
H 1.664 -1.298 0.414
H 1.207 -3.242 1.867
H -2.784 -1.825 2.498
H -2.330 0.108 1.029
H 2.247 0.603 -3.509
H 2.065 2.216 -3.875

25
transition state, 338 kJ/mol above the reactant
C 0.965 0.632 -1.386
C 0.024 0.703 -0.295
C -0.531 1.927 -0.010
C -0.121 3.112 -0.696
C 0.722 3.097 -1.773
C 1.067 1.800 -2.246
C -0.275 -0.483 0.532
C 0.691 -1.472 0.743
C 0.420 -2.575 1.538
C -0.837 -2.717 2.124
C -1.125 -3.857 2.943
N -1.357 -4.779 3.606
C -1.819 -1.748 1.906
C -1.534 -0.645 1.118
N 1.302 1.330 -3.456
H 1.931 0.179 -1.166
H -1.218 2.031 0.818
H -0.522 4.058 -0.355
H 0.979 3.996 -2.314
H 1.669 -1.378 0.296
H 1.177 -3.328 1.707
H -2.798 -1.869 2.346
H -2.306 0.088 0.934
H 1.111 0.153 -2.747
H 1.750 1.920 -4.155

25
product, +113 kJ/mol relative to the reactant
C 1.116 0.595 -1.338
C 0.079 0.723 -0.255
C -0.445 1.934 0.023
C -0.090 3.113 -0.749
C 0.676 3.035 -1.854
C 1.165 1.739 -2.322
C -0.273 -0.478 0.521
C 0.635 -1.535 0.647
C 0.323 -2.662 1.392
C -0.919 -2.758 2.017
C -1.254 -3.924 2.779
N -1.526 -4.866 3.396
C -1.846 -1.720 1.886
C -1.521 -0.598 1.145
N 1.639 1.511 -3.489
H 2.102 0.551 -0.860
H -1.131 2.057 0.850
H -0.487 4.068 -0.435
H 0.885 3.909 -2.456
H 1.603 -1.476 0.169
H 1.036 -3.467 1.491
H -2.816 -1.806 2.354
H -2.257 0.185 1.023
H 1.005 -0.335 -1.893
H 1.665 2.374 -4.032

Changing bonds at start, saddle and product (Å; atoms numbered as listed): N15-H24 1.01, 1.39, 2.52; C1-H24 2.58, 1.45, 1.09